Easiest reactions found, calculated (electronic energies, gas phase; reactants and products apart)

Reactions of Fc1ccc(-c2ccccn2)cc1.[SiH4]

| product | barrier (kcal/mol) | reaction energy (kcal/mol) | kind |
|---|---|---|---|
| Fc1ccc(C2=NCC=CC2[SiH3])cc1 | 41 ± 1 | 2 ± 1 | addition |
| FC1=CCC(c2ccccn2)=CC1[SiH3] | 49 ± 1 | 2 ± 1 | addition |
| FC1=CC([SiH3])/C(=C2\CC=CC=N2)C=C1 | 54 ± 1 | 28 ± 1 | addition |

Reactions of NC(=O)c1ccccn1.O=[O+][O-]

| product | barrier (kcal/mol) | reaction energy (kcal/mol) | kind |
|---|---|---|---|
| NC(=O)[C@]12N=CC=C[C@H]1OOO2 | 14 ± 1 | -20 ± 1 | [3+2] cycloaddition |
| NC(=O)C1=NC=C[C@H]2OOO[C@@H]12 | 14 ± 1 | -20 ± 1 | cycloaddition |
| NC(=O)C1=C[C@H]2OOO[C@H]2C=N1 | 15 ± 1 | -20 ± 1 | [3+2] cycloaddition |
| NC(=O)c1cccc(OOO)n1 | 30 ± 2 | -50 ± 1 | addition |
| NC(=O)c1cc(OOO)ccn1 | 35 ± 2 | -46 ± 1 | addition |

Reactions of C=NC(=O)C1C=CNC1

| product | barrier (kcal/mol) | reaction energy (kcal/mol) | kind |
|---|---|---|---|
| O=C=NCC1C=CCN1 | 32 ± 1 | -15 ± 1 | [3,3] sigmatropic shift |
| O=C1NC[C@H]2C=NC[C@@H]12 | 41 ± 1 | -34 ± 1 |  |
| C1=CCN=C1.C=NC=O | 66 ± 1 | 19 ± 1 |  |
| C=NC(=O)/C(C)=C/C=N | 74 ± 2 | 4 ± 1 |  |